Isomers, calculated energies in eV (gas phase, electronic energies; best shapes found; ±0.03 eV)

CC(=O)C(Br)=C=C(C)C  0.00
CC(C)=C1CC(O)=C1Br  0.18
C=C(O)C(Br)=C=C(C)C  0.50
C=C1OC(C(C)C)=C1Br  0.85
C=C(C)C1=C(Br)C1(C)O  1.17